Calculated reactions (gas phase, electronic energies; relative to separate molecules; closed-shell steps only; machine-learned potential)

product, barrier (kJ/mol)

Reactions of N=NC#CCCBO
N=N[C]C1CCBO1	198 ± 2
C#CCCBO.N#N	260 ± 3  (loss of nitrogen)
N=N/C=C1\CCBO1	262 ± 2
NN=C=C1CC1BO	305 ± 3
NN=C=C=CCBO	325 ± 3  ([1,5] hydrogen shift)

Reactions of C[C@H]1C=C[C@@](O)(S)[C@@]1(C)CO
C[C@H]1C=CC(=O)[C@@]1(C)CO.S	157 ± 3  (loss of hydrogen sulfide)
C[C@@H](/C=C\C(O)=S)[C@H](C)CO	291 ± 3
C[C@H]1C=C=C(O)[C@@]1(C)CO.S	304 ± 3  (loss of hydrogen sulfide)
C[C@H]1C[C@@H]2O[C@]2(S)[C@@]1(C)CO	311 ± 3
C=O.C[C@H]1C=C[C@@](O)(S)[C@@H]1C	406 ± 3  (loss of formaldehyde)

Reactions of CC#CN1CN1.N#CC(N)=S
C=C=C(C(=N)C(N)=S)N1CN1	126 ± 3  (addition)

Reactions of CC(C)/C=C/Br.OC(=S)Br
CC(C)CC(Br)SC(=O)Br	100 ± 3  (addition)
CC(C)=C[C@H](Br)S[C@@H](O)Br	129 ± 3  (addition)

Reactions of CCC(Br)COCO
C=O.CCC(Br)CO	205 ± 2  (loss of formaldehyde)
Br.CC/C=C/OCO	227 ± 2  (loss of hydrogen bromide)
Br.CC/C=C\OCO	228 ± 2  (loss of hydrogen bromide)
Br.C/C=C\COCO	248 ± 3  (loss of hydrogen bromide)
C=O.CCC(Br)C=O.[H][H]	306 ± 2
CCC(Br)C=O.CO	330 ± 2  (loss of methanol)
CCC(C)Br.O=CO	369 ± 9  (loss of formic acid)

Reactions of C/C=C(C)\C=C(\F)OC
C/C(=C/C(=O)F)C(C)C	209 ± 9  ([1,5] shift of a group)
C[C@H]1C=C(F)OC[C@H]1C	398 ± 3

Reactions of C[C@]1(Br)C[C@@H]1[SiH3]
Br.CC1=C([SiH3])C1	250 ± 2  (loss of hydrogen bromide)

Reactions of CC(N)C(=O)CO
C[C@H](N)[C@]1(O)CO1	239 ± 2
C=CC(=O)CO.N	282 ± 2  (loss of ammonia)
CC(N)/C(O)=C\O	300 ± 2  ([1,3] hydrogen shift)
C=O.CCN.[C-]#[O+]	314 ± 2
C/C(N)=C(\O)CO	318 ± 2  ([1,3] hydrogen shift)
CC(N)C(=O)C=O.[H][H]	406 ± 2  (loss of hydrogen)

Reactions of C=CC/C(F)=C(/C)C#CN
CC1=C=C(N)C[C@H]2C[C@@]12F	134 ± 3
C=CC/C(F)=C(/C)C=C=N	301 ± 3

Reactions of C#CC(F)N=C.CCCOCC
C=NC(F)C(=C)CCOCCC	322 ± 4  (addition)

Reactions of C=C1CO[C@]2(C)CO[C@H]12
C=C1C=C(C)OC1.C=O	226 ± 8  (retro-[2+2] cycloaddition)
C=C1COC=C(C)CO1	262 ± 2
C=C(CO)C1OCC1=C	298 ± 2
C=C(CO)C1OC=C1C	322 ± 2

Reactions of FC1=C(CCl)CO1
C=C(CCl)C(=O)F	98 ± 2  (ring opening)
FC1=[O+][CH-]C1CCl	293 ± 2  ([1,2] hydrogen shift)
C=C=C(F)OCCl	355 ± 9